Computed reactant, transition state and product (gas phase, electronic energies; ±0.02 eV)

CC(=O)[Si]1(O)CC1 → CC[Si](=O)C(C)=O

15
reactant, positions in Å
C 0.858 -1.367 -1.973
C 0.805 -0.982 -0.520
O 1.480 -1.539 0.326
Si -0.324 0.417 0.093
O -1.162 1.009 -1.180
C 0.241 1.375 1.536
C -0.920 0.331 1.813
H 1.573 -2.173 -2.119
H 1.134 -0.498 -2.570
H -0.134 -1.673 -2.307
H -1.808 1.699 -1.033
H 1.194 1.138 1.993
H -0.043 2.412 1.664
H -1.866 0.775 2.097
H -0.647 -0.514 2.431

15
transition state, 2.22 eV above the reactant
C 1.008 -1.432 -1.950
C 0.927 -0.888 -0.555
O 1.440 -1.430 0.406
Si -0.076 0.696 -0.168
O -1.225 1.213 -1.121
C 0.206 1.374 1.482
C -1.170 0.573 1.459
H 1.587 -2.353 -1.964
H 1.466 -0.685 -2.602
H 0.001 -1.601 -2.330
H -1.695 0.786 0.065
H 0.972 0.937 2.110
H 0.070 2.435 1.644
H -1.995 1.177 1.825
H -1.134 -0.392 1.950

15
product, -0.10 eV relative to the reactant
C 1.172 -1.498 -1.974
C 0.915 -0.832 -0.656
O 1.225 -1.324 0.414
Si 0.068 0.893 -0.590
O -0.250 1.660 -1.861
C -0.269 1.378 1.164
C -1.353 0.502 1.815
H 1.754 -2.405 -1.834
H 1.679 -0.804 -2.645
H 0.214 -1.730 -2.441
H -2.309 0.609 1.304
H 0.664 1.284 1.724
H -0.558 2.428 1.168
H -1.500 0.795 2.853
H -1.069 -0.548 1.804

Changing bonds at start, saddle and product (Å; atoms numbered as listed): Si4-C7 1.82, 1.96, 2.82; O5-H11 0.96, 1.35, 3.92; C7-H11 3.28, 1.50, 1.09